Calculated reactions, lowest barriers found (gas phase, electronic energies; reactants and products apart; closed-shell steps only)

Reactant: CC1=C[SiH]1O.O/C=C(\O)CF
Product: C[C@@H]1[C@@H]([C@@](O)(C=O)CF)[Si@@H]1O
Barrier: 114 ± 3 kJ/mol
Reaction energy: -116 ± 3 kJ/mol

Reactant: CC1=C[SiH]1O.O/C=C(\O)CF
Product: C[C@@H]1[C@@H]([C@@H](O)C(=O)CF)[Si@H]1O
Barrier: 136 ± 3 kJ/mol
Reaction energy: -118 ± 3 kJ/mol

Reactant: CC#CC(C)(N)F
Product: CC#CC(C)=N.F
Barrier: 172 ± 2 kJ/mol
Reaction energy: 46 ± 2 kJ/mol

Reactant: CC#CC(C)(N)F
Product: C=C(N)C#CC.F
Barrier: 186 ± 2 kJ/mol
Reaction energy: 63 ± 2 kJ/mol

Reactant: CC#CC(C)(N)F
Product: C=C=[C-]C(C)([NH3+])F
Barrier: 267 ± 2 kJ/mol
Reaction energy: 244 ± 2 kJ/mol

Reactant: CC#CC(C)(N)F
Product: C=C(F)C#CC.N
Barrier: 331 ± 2 kJ/mol
Reaction energy: 95 ± 2 kJ/mol

Reactant: CC#CC(C)(N)F
Product: C#CC.CC(=N)F
Barrier: 338 ± 2 kJ/mol
Reaction energy: 67 ± 2 kJ/mol

Reactant: CC(=O)SCCl.CC(C)=CPO
Product: CC(C)=CPOC(C)(O)SCCl
Barrier: 160 ± 4 kJ/mol
Reaction energy: -3 ± 4 kJ/mol

Reactant: CC(=O)SCCl.CC(C)=CPO
Product: CC(C)(/C=P/O)C(C)(O)SCCl
Barrier: 166 ± 4 kJ/mol
Reaction energy: -27 ± 4 kJ/mol

Reactant: CC(=O)SCCl.CC(C)=CPO
Product: C=C(C)[C@@H](PO)[C@@](C)(O)SCCl
Barrier: 178 ± 4 kJ/mol
Reaction energy: -14 ± 4 kJ/mol

Reactant: C=C(O)C1=CNCC1C
Product: C[C@@H]1CN[C@@H]2CC(O)=C12
Barrier: 192 ± 3 kJ/mol
Reaction energy: 108 ± 3 kJ/mol

Reactant: C=C(O)C1=CNCC1C
Product: CC(=O)C1=CNCC1C
Barrier: 221 ± 3 kJ/mol
Reaction energy: -55 ± 3 kJ/mol

Reactant: C=C(O)C1=CNCC1C
Product: C[C@@H]1CN[C@H]2CC(=O)[C@@H]12
Barrier: 247 ± 3 kJ/mol
Reaction energy: -2 ± 3 kJ/mol

Reactant: C=C(O)C1=CNCC1C
Product: C[C@@H]1CN[C@@H]2CC(=O)[C@H]12
Barrier: 251 ± 3 kJ/mol
Reaction energy: -3 ± 3 kJ/mol

Reactant: C=C(O)C1=CNCC1C
Product: C.C=C(O)C1=CCN=C1
Barrier: 341 ± 3 kJ/mol
Reaction energy: 58 ± 3 kJ/mol

Reactant: C=C(O)C1=CNCC1C
Product: C=C(O)[C@@]12CN[C@@H]1[C@@H]2C
Barrier: 382 ± 3 kJ/mol
Reaction energy: 162 ± 3 kJ/mol

Reactant: C=C(S)C=C=O.ClCC1=NOC1
Product: O=C=CC(=S)CC1(CCl)CON1
Barrier: 73 ± 4 kJ/mol
Reaction energy: -105 ± 4 kJ/mol

Reactant: C=C(S)C=C=O.ClCC1=NOC1
Product: O=C=CC(=[SH+])CC1(CCl)CO[N-]1
Barrier: 98 ± 9 kJ/mol
Reaction energy: 82 ± 9 kJ/mol

Reactant: C=C(S)C=C=O.ClCC1=NOC1
Product: O=C=CC(S)CN1OC=C1CCl
Barrier: 183 ± 4 kJ/mol
Reaction energy: -23 ± 4 kJ/mol

Reactant: C=C(S)C=C=O.ClCC1=NOC1
Product: C/C(S)=C\C(=O)C(Cl)C1=NOC1
Barrier: 189 ± 4 kJ/mol
Reaction energy: -123 ± 4 kJ/mol

Reactant: C=NC(=C=C=O)OC(C)N
Product: C=NC(=O)C(=C=O)C(C)N
Barrier: 118 ± 3 kJ/mol
Reaction energy: -112 ± 3 kJ/mol

Reactant: C=NC(=C=C=O)OC(C)N
Product: C/N=C1\OC(N)CC1=C=O
Barrier: 327 ± 9 kJ/mol
Reaction energy: -117 ± 3 kJ/mol

Reactant: C=NC(=C=C=O)OC(C)N
Product: C=COC(=C=C=O)N=C.N
Barrier: 349 ± 3 kJ/mol
Reaction energy: 109 ± 3 kJ/mol

Reactant: NC(F)(N=O)P1OO1.OCCCO
Product: NC(F)(N=O)P(OO)OCCCO
Barrier: 81 ± 4 kJ/mol
Reaction energy: -106 ± 4 kJ/mol

Reactant: C/C=C\C1(C(C)CC)CC1
Product: CC=C=C(CC)C(C)CC
Barrier: 262 ± 9 kJ/mol
Reaction energy: 12 ± 2 kJ/mol

Reactant: C/C=C\C1(C(C)CC)CC1
Product: C=C/C=C(/CC)C(C)CC
Barrier: 320 ± 2 kJ/mol
Reaction energy: -35 ± 2 kJ/mol